Addition: 12 computed examples (electronic energies, gas phase; relative to the pair in contact; closed-shell steps only)

(barrier, reaction energy; kcal/mol)
C#CCO.O=[N+]=O → C#CCO[N+](=O)O: 45.9 ± 0.6, 9.0 ± 0.5
OCc1ccco1.[CH2-]C#N → C#C[N-]C1(CO)CC=CO1: 63.9 ± 0.7, 28.9 ± 0.7
C=C[O-].CC#CCO → C=CO/C(=[C-]\C)CO: 21.6 ± 0.4, 14.2 ± 0.4
C=[O+]C.OCOC(F)(F)F → C[OH+]COCOC(F)(F)F: 17.2 ± 0.7, -8.1 ± 0.7
CC(=O)OCO.[CH2-]C#N → CC([O-])(CC#N)OCO: 1.1 ± 0.6, -17.4 ± 0.6
O=[N+]=O.OCCCl → O=[N+](O)OCCCl: 28.9 ± 0.5, 5.6 ± 0.5
NCO.O=[N+]=O → [NH3+]CO[N+](=O)[O-]: 21.9 ± 0.4, -15.3 ± 0.4
CP(C)CO.O=[N+]=O → CP(C)CO[N+](=O)O: 38.4 ± 0.6, 1.3 ± 0.6
C[C+](C)C.OCc1ccc(Cl)cc1 → CC(C)(C)C1C=C(CO)[CH+]C=C1Cl: 4.6 ± 0.9, 1.9 ± 0.9
C=[NH2+].CC(C)CO → CC(C)C(O)C[NH3+]: 103.8 ± 0.5, -26.1 ± 0.5
C=[NH2+].CO → C[NH2+]OC: 82.4 ± 2.0, 27.2 ± 0.3
C=C[O-].CC#CCO → C=CO/C(C)=[C-]\CO: 20.6 ± 0.3, 15.1 ± 0.3